[1,6] hydrogen shift, calculated reaction energy (gas phase, no zero-point energy; closed-shell steps only; machine-learned potential, ±3 kJ/mol)

reaction energy in kJ/mol
C=C(C)BC(N)=C(C)C → C=C(C)C(=[NH2+])[BH-]=C(C)C: 61
N#CCCC(O)=[OH+] → [NH+]#CCCC(=O)O: -18
CC1=C=NC=C(C)C1O → CC1=C(O)C(C)C=N[C]1: 29
CC1=C=NC(C#N)C(CO)=N1 → CC1=N/C(=C\O)C(C#N)N[C]1: -74
C#CCCC(=O)/C=C(\C)[O-] → [C-]#CCCC(=O)CC(C)=O: 111
C=C(/N=N/C)/C(C)=N\C → C=N[N-]C(=C)/C(C)=[NH+]\C: 115
CP1CN=C(C(C)(C)F)C=N1 → CP1=CNC(C(C)(C)F)=CN=1: 60